Computed reactions and their energies (gas phase, no zero-point energy; reactants and products apart; from a machine-learned potential)

Reactions of CC(Br)(/C=N/S)CC#N
→ Br.CC(/C=N/S)=C\C#N: ΔE +13.8 ± 0.7 kcal/mol  (loss of hydrogen bromide)
→ Br.C=C(/C=N/S)CC#N: ΔE +18.4 ± 0.6 kcal/mol  (loss of hydrogen bromide)
→ C[C@@]1(Br)CC(=N)[C@H]1N=S: ΔE +36.4 ± 2.1 kcal/mol
→ CC(Br)(/C=[NH+]/[S-])CC#N: ΔE +9.3 ± 0.6 kcal/mol  ([1,2] hydrogen shift)
→ C/C(=C/C#N)C(Br)NS: ΔE +5.1 ± 0.6 kcal/mol

Reactions of FOC1COC1.O=CC12CNOC1=N2
→ O=CCOCN1[C@]2(C=O)CNO[C@]12F: ΔE -136.3 ± 1.0 kcal/mol
→ O=CC1=NC(C2(OF)COC2)ONC1: ΔE -72.3 ± 1.0 kcal/mol